Calculated barriers for different R in [R]CC(=O)F with methyl vinyl ether (addition) (electronic energies, gas phase; relative to separate molecules; closed-shell steps only; lowest routes found; machine-learned potential, ±0.7 kcal/mol)

R = chloromethyl: C=COC.O=C(F)CCCl → COCCO/C(F)=C\CCl

R,barrier relative to R = H / kcal/mol,reaction energy / kcal/mol
formyl,-8.8,5.9
amino,-7.1,12.8
hydroxy,-7.1,10.9
methoxycarbonyl,-6.0,10.5
bromo,-4.9,13.3
chloromethyl,-2.4,13.9
fluoromethyl,-1.0,14.1
H,0.0,14.3
acetoxy,1.4,17.5
(R = H: 57.7 kcal/mol)